[1,2] shift of a group, calculated barrier and reaction energy (electronic energies, gas phase; closed-shell steps only; from a machine-learned potential)

(barrier, reaction energy; kcal/mol)
- O=CC1(Cl)C=C=C1N=O → O=CC1(Cl)C=C1C#[N+][O-]: 5.8 ± 2.1, -42.4 ± 2.1
- [NH2+]=C1CC2CO[BH-]1C2 → N[C@@]12BOC[C@@H](C1)C2: 7.5 ± 0.6, -8.7 ± 0.6
- O=N[C@H]1[C@H]2CP12 → [O-][N+]1=CC2CP21: 17.1 ± 0.5, -4.9 ± 0.4
- O=C1CB2CC[C@H]1O[C@H]2Cl → O=C1C[B-]2(Cl)C=[O+]C1CC2: 25.1 ± 0.7, -20.1 ± 0.7
- CCC[C@H](S)CS[C@H](C)Cl → C[CH-][S+](Cl)CC(S)CCC: 39.5 ± 0.7, 27.8 ± 0.7
- N#C[N+]1=C=CN=C1[O-] → N#CC1=NC(=O)N=C1: 41.6 ± 2.1, -47.0 ± 0.6
- CONP(C)O → COP(C)(=N)O: 43.1 ± 2.1, -60.4 ± 0.4
- C=C=C(N=O)C(=C)C → C=C(C)C(=C)C#[N+][O-]: 44.1 ± 0.6, -24.0 ± 0.6
- C[C@H](CO)C[C@](C)(N)ON → C[C@H](CO)C[C@](C)(N)[NH2+][O-]: 63.5 ± 2.1, 17.0 ± 0.7
- CCCC(CO)SS → CCCC(CO)[SH]=S: 65.3 ± 2.1, 17.5 ± 0.6